Isomers, calculated energies in kJ/mol (gas phase, electronic energies; best shapes found)

isomer,energy
CCPOC(=O)Cl,0
CPCOC(=O)Cl,58 ± 2
CCP1OC1(O)Cl,107 ± 2

isomer,energy
C=NC1=C(Br)CC/C1=N/S,0
Br[C@]12CCC3=NSN[C@@]31C2,5 ± 9
S/N=C1/CCC2(Br)CN=C12,78 ± 9
BrS/N=C1\CCC2=C1NC2,82 ± 9
S=NC1=C2NCC2(Br)CC1,115 ± 9
S/N=C1\CC[C@]2(Br)[C@H]3N[C@]132,178 ± 9
S/N=C1\C[C@H]2[C@]3(Br)CN[C@]123,187 ± 9

isomer,energy
O=CCC/C=C/S,0
C=CO[C@H]1S[C@H]1C,55 ± 2
C=CO[C@H]1S[C@@H]1C,56 ± 2
C=COC(S)C=C,79 ± 2

isomer,energy
O=C(/C=C\O)/C=C\S,0
O=C=CC(C=O)CS,19 ± 2
O=C[C@H]1C(=O)[C@H]1CS,92 ± 2
O=C1/C(=C\O)C1CS,143 ± 2

isomer,energy
CB1CCCN1,0
C/C=C/B(C)N,27 ± 2
CCC1NB1C,176 ± 2
C=BNCCC,186 ± 2
CCB(C)C=N,199 ± 2
CBC(=N)CC,221 ± 2

isomer,energy
C/C=C1/CCCOC(C)(N)S1,0
C/C=C1\CCCOC(C)(N)S1,7 ± 3
C=COC(C)(N)SC(=C)CC,81 ± 3